Hydrogen transfer between molecules, calculated barrier and reaction energy (gas phase, no zero-point energy; relative to separate molecules; products in contact; closed-shell steps only; machine-learned potential)

barrier, reaction energy in eV
C=C=C1OCS1.FPC1=NSS1 → C=CC1=[S+]CO1.F/P=C1/[N-]SS1: 0.82 ± 0.04, +0.18 ± 0.09
CC1=CN=NC1.NCCC1CN1 → CC1=C[N-]NC1.[NH2+]=CCC1CN1: 1.85 ± 0.09, +1.59 ± 0.10
CN(C=N)CO.O=CC(=O)S → C=[N+](C=N)CO.[O-]/C(S)=C\O: 1.91 ± 0.03, +1.64 ± 0.04
C[C@@H]1CN2C[C@H]12.S/C=N\C=C\Cl → C[C@@H]1C[N+]2=C[C@H]12.SC[N-]/C=C/Cl: 2.80 ± 0.10, +2.71 ± 0.09